Computed barriers and reaction energies (gas phase, electronic energies; ±0.6 kcal/mol)

CC1=[CH:1]CC(=S)[CH:2]([SH:3])[O:4]1>>CC([CH2:1]CC(=S)[CH:2]=[S:3])=[O:4]
broken C2-O4, S3-H5; formed C1-H5
activation energy 28.5 kcal/mol, ΔE = -0.3 kcal/mol

CC1=CCC(=S)[CH:1]([SH:2])[O:3]1>>C/C(=C/CC(=S)[CH:1]=[S:2])[OH:3]
broken C1-O3, S2-H4; formed O3-H4
activation energy 42.6 kcal/mol, ΔE = 7.7 kcal/mol

CC1=CC[C:1](=[S:2])C([SH:3])O1>>CC1=CC[C@:1]2([SH:2])[C@@H](O1)[S:3]2
broken S3-H4; formed C1-S3, S2-H4
activation energy 45.4 kcal/mol, ΔE = 36.9 kcal/mol

CC1=C[CH2:1]C(=[S:2])C(S)O1>>CC1=C[CH:1]=C([SH:2])C(S)O1
broken C1-H3; formed S2-H3
activation energy 58.1 kcal/mol, ΔE = -4.1 kcal/mol

CC1=CCC(=[S:1])[CH:2](S)O1>>CC1=CCC([SH:1])=[C:2](S)O1
broken C2-H3; formed S1-H3
activation energy 61.4 kcal/mol, ΔE = -1.4 kcal/mol